Computed reactions, easiest found (gas phase, electronic energies; products apart; closed-shell steps only; machine-learned potential, ±0.6 kcal/mol)

Reactions of N#CCC(C#N)C[SiH3]
→ N#CC1CC=N[SiH2]C1: barrier 64.9 kcal/mol, energy change -17.0 kcal/mol
→ C=C=N.N#C/C=C\[SiH3]: barrier 65.9 kcal/mol, energy change +48.0 kcal/mol
→ N#CCC1C=N[SiH2]C1: barrier 75.5 kcal/mol, energy change -14.9 kcal/mol
→ C=[SiH2].N#CCC=C=N: barrier 82.2 kcal/mol, energy change +67.8 kcal/mol
→ N#CC(C=C=N)C[SiH3]: barrier 94.2 kcal/mol, energy change +26.1 kcal/mol
→ N#C[C@H]1C(=N)[C@H]1C[SiH3]: barrier 103.1 kcal/mol, energy change +36.8 kcal/mol
→ C/C(C#N)=C/[SiH3].[C-]#[NH+]: barrier 112.5 kcal/mol, energy change +40.1 kcal/mol


Reactions of N#CCCc1ccco1
→ C1=C[C@]23CCC2=N[C@H]1O3: barrier 67.8 kcal/mol, energy change +63.2 kcal/mol
→ N#C[C@H]1C[C@@]12C=CCO2: barrier 76.5 kcal/mol, energy change +29.0 kcal/mol
→ N#CCC=C=C/C=C\O: barrier 87.3 kcal/mol, energy change +37.9 kcal/mol
→ C=C=CC(=O)CCC#N: barrier 93.7 kcal/mol, energy change +25.9 kcal/mol
→ N=C1CCc2occc21: barrier 100.9 kcal/mol, energy change +4.7 kcal/mol